Computed reactant, transition state and product (gas phase, electronic energies; from a machine-learned potential, ±0.6 kcal/mol)

O=C/C=C/B(O)O → OB(O)C1C=CO1 (ring closure (ring of 4))

12
reactant, positions in Å
C 0.233 0.178 -0.357
C 0.082 0.164 0.976
C 1.055 0.826 1.882
O 2.052 1.392 1.495
B -0.744 -0.536 -1.359
O -0.318 -0.992 -2.567
O -2.057 -0.752 -1.082
H 1.119 0.695 -0.718
H -0.753 -0.337 1.455
H 0.821 0.782 2.958
H 0.613 -0.837 -2.723
H -2.332 -0.364 -0.252

12
transition state, 52.8 kcal/mol above the reactant
C -0.189 0.528 -0.023
C -0.188 -0.025 1.308
C 1.125 0.215 1.614
O 1.744 0.568 0.519
B -0.617 -0.271 -1.315
O 0.350 -0.938 -1.985
O -1.885 -0.350 -1.790
H 0.027 1.590 -0.101
H -0.935 -0.642 1.778
H 1.657 0.209 2.559
H 1.205 -0.836 -1.559
H -2.520 0.168 -1.296

12
product, 25.4 kcal/mol relative to the reactant
C -0.084 0.655 -0.006
C -0.325 0.049 1.363
C 1.002 0.053 1.529
O 1.366 0.622 0.319
B -0.400 -0.274 -1.255
O 0.593 -0.976 -1.841
O -1.655 -0.416 -1.760
H -0.393 1.695 -0.112
H -1.183 -0.264 1.925
H 1.745 -0.237 2.253
H 1.427 -0.786 -1.402
H -2.320 0.096 -1.301

Changing bonds at start, saddle and product (Å; atoms numbered as listed): C1–O4 2.87, 2.01, 1.49


CC(C)C(C)(C)NCO → C=O.CC(C)C(C)(C)N (loss of formaldehyde)

26
reactant, positions in Å
C 1.949 0.547 1.125
C 0.429 0.655 1.032
C 0.077 2.035 0.482
C -0.224 -0.525 0.257
C 0.188 -1.845 0.910
C -1.745 -0.428 0.329
N 0.197 -0.613 -1.148
C -0.423 0.178 -2.173
O -1.493 -0.511 -2.798
H 2.344 1.396 1.683
H 2.278 -0.360 1.628
H 2.409 0.577 0.135
H 0.031 0.590 2.050
H 0.485 2.805 1.135
H -0.997 2.198 0.410
H 0.516 2.183 -0.505
H -0.385 -2.660 0.468
H 1.244 -2.058 0.752
H 0.000 -1.825 1.984
H -2.196 -1.309 -0.123
H -2.053 -0.372 1.374
H -2.141 0.443 -0.186
H 1.201 -0.616 -1.232
H -0.869 1.105 -1.815
H 0.346 0.429 -2.907
H -1.187 -1.413 -2.918

26
transition state, 38.2 kcal/mol above the reactant
C 1.969 0.496 0.843
C 0.452 0.614 0.986
C 0.030 2.020 0.569
C -0.314 -0.528 0.274
C 0.004 -1.868 0.935
C -1.823 -0.320 0.324
N 0.097 -0.666 -1.145
C -0.347 0.273 -2.294
O -0.932 -0.673 -3.061
H 2.456 1.239 1.473
H 2.352 -0.481 1.134
H 2.282 0.699 -0.182
H 0.206 0.495 2.046
H 0.581 2.752 1.159
H -1.031 2.201 0.728
H 0.257 2.207 -0.480
H -0.576 -2.660 0.465
H 1.059 -2.128 0.851
H -0.254 -1.833 1.993
H -2.332 -1.172 -0.122
H -2.138 -0.232 1.364
H -2.144 0.572 -0.206
H 1.092 -0.858 -1.210
H -1.007 1.044 -1.878
H 0.554 0.756 -2.705
H -0.512 -1.346 -1.914

26
product, 10.2 kcal/mol relative to the reactant
C 2.009 0.412 1.006
C 0.490 0.510 1.124
C 0.042 1.883 0.634
C -0.237 -0.651 0.406
C 0.082 -1.979 1.096
C -1.747 -0.446 0.442
N 0.165 -0.662 -1.010
C -0.705 0.927 -3.220
O -1.187 0.136 -3.993
H 2.479 1.196 1.601
H 2.400 -0.542 1.353
H 2.324 0.561 -0.028
H 0.225 0.419 2.183
H 0.643 2.663 1.103
H -1.001 2.087 0.865
H 0.177 1.957 -0.446
H -0.475 -2.789 0.622
H 1.142 -2.222 1.032
H -0.196 -1.951 2.152
H -2.254 -1.324 0.036
H -2.091 -0.302 1.466
H -2.045 0.416 -0.149
H 1.111 -1.010 -1.101
H -1.308 1.429 -2.451
H 0.360 1.197 -3.252
H -0.421 -1.310 -1.523

Changing bonds at start, saddle and product (Å; atoms numbered as listed): N7–C8 1.44, 1.55, 2.86; O9–H26 0.96, 1.39, 2.96; N7–H26 2.39, 1.19, 1.01